Computed activation energies (gas phase, electronic energies; relative to separate molecules; closed-shell steps only)

**CN[C@H](O)C[C@@H](C)Cl**

| product | barrier (kJ/mol) | kind |
|---|---|---|
| CC(Cl)CC=O.CN | 167 ± 2 | loss of methylamine |
| C/N=C/CC(C)Cl.O | 219 ± 2 | loss of water |
| C/N=C\CC(C)Cl.O | 232 ± 2 | loss of water |
| CC(C)Cl.CNC=O | 308 ± 2 |  |

* * *

**CC(=O)CPBr.NCSC=S**

| product | barrier (kJ/mol) | kind |
|---|---|---|
| C=C(CPBr)OC(S)SCN | 199 ± 3 | addition |
| C=C(CPBr)OSCSCN | 231 ± 3 | addition |

* * *

**CCNC1(F)CC1**

| product | barrier (kJ/mol) | kind |
|---|---|---|
| CCN=C1CC1.F | 211 ± 2 | loss of hydrogen fluoride |
| CCNC1=CC1.F | 214 ± 2 | loss of hydrogen fluoride |
| CC/N=C(\F)CC | 271 ± 9 |  |
| C=C(CF)NCC | 277 ± 9 |  |
| C=C.NC1(F)CC1 | 348 ± 2 | loss of ethylene |
| C/C=N/C1(F)CC1.[H][H] | 435 ± 2 | loss of hydrogen |

* * *

**C=C(O)C(Cl)NC**

| product | barrier (kJ/mol) | kind |
|---|---|---|
| C=C(O)/C=N\C.Cl | 97 ± 2 | loss of hydrogen chloride |
| C=C(O)/C=N/C.Cl | 113 ± 2 | loss of hydrogen chloride |
| CNC(Cl)C(C)=O | 255 ± 2 | [1,3] hydrogen shift |
| C#CC(Cl)NC.O | 356 ± 2 | loss of water |

* * *

**O=P(O)(O)OCCCCc1ccccc1**

| product | barrier (kJ/mol) | kind |
|---|---|---|
| C=CCCc1ccccc1.O=P(O)(O)O | 202 ± 4 |  |

* * *

**C/C(O)=C(/F)N=C=CS**

| product | barrier (kJ/mol) | kind |
|---|---|---|
| C/C(O)=C(/F)[NH+]=C=C[S-] | 197 ± 3 | [1,4] hydrogen shift |
| C/C(O)=C(F)\N=C1\CS1 | 210 ± 3 |  |
| C/C(O)=C/F.N#CC=S | 221 ± 3 |  |
| C/C(O)=C(F)\N=C/C=S | 235 ± 3 | [1,3] hydrogen shift |

* * *

**C=C(S)C(=C)C(C)N**

| product | barrier (kJ/mol) | kind |
|---|---|---|
| CC(N)C1=C(S)CC1 | 166 ± 2 | ring closure (ring of 4) |
| C/C(=C1/CS1)C(C)N | 191 ± 2 |  |
| C=C(C(C)=S)C(C)N | 216 ± 2 | [1,3] hydrogen shift |
| C[C@H](N)[C@H]1CCC1=S | 240 ± 9 |  |

* * *

**CSC(C)[SiH3].O=NC1=CCS1**

| product | barrier (kJ/mol) | kind |
|---|---|---|
| CSC(C)[SiH2]O/N=C1\CCS1 | 85 ± 3 | addition |
| CS[C@H](C)[SiH2][C@H]1CS/C1=N/O | 116 ± 3 | addition |
| CSC(C)[SiH2]SCCC#[N+][O-] | 122 ± 9 |  |

* * *

**C=C=C(S)C=C.O=CONS**

| product | barrier (kJ/mol) | kind |
|---|---|---|
| C=CC(=S)C(=C)C(O)ONS | 100 ± 3 | addition |
| C=C1C(S)=CCOC1ONS | 119 ± 3 | [4+2] cycloaddition |
| C=C/C(S)=C\CC(=O)ONS | 150 ± 3 | addition |
| C=CC(=S)C(=C)OCONS | 193 ± 3 | addition |
| C=C(C(=O)ONS)/C(S)=C/C | 240 ± 3 | addition |

* * *

**BC(O)/C(C)=N/C(=C)O**

| product | barrier (kJ/mol) | kind |
|---|---|---|
| C[C@]12CC(O)=[N+]1[BH2-][C@H]2O | 147 ± 3 |  |
| BC(O)C(=C)/N=C(\C)O | 229 ± 3 | [1,5] hydrogen shift |

* * *

**C[C@H]1CCN(NBr)[C@@H](C)C1**

| product | barrier (kJ/mol) | kind |
|---|---|---|
| C[C@H]1CCN(N)[C@](C)(Br)C1 | 270 ± 3 |  |
| C[C@H]1CC=[N+]([N-]Br)[C@@H](C)C1.[H][H] | 298 ± 3 | loss of hydrogen |
| CC1[CH-]C[NH+](NBr)C(C)C1 | 366 ± 3 | hydrogen shift |

* * *

**C[C@]1(F)CC[C@H]2C[C@H]21**

| product | barrier (kJ/mol) | kind |
|---|---|---|
| C=C1CC[C@H]2C[C@@H]12.F | 225 ± 2 | loss of hydrogen fluoride |
| CC1=CC[C@H]2C[C@@H]12.F | 226 ± 2 | loss of hydrogen fluoride |
| CC1=CC(C)(F)CC1 | 269 ± 9 |  |
| C=C1CCC(C)(F)C1 | 272 ± 9 |  |
| CC1=CCCC1(C)F | 280 ± 9 |  |
| C=C1CCCC1(C)F | 281 ± 9 |  |
| C[C@@H]1C=CC[C@]1(C)F | 316 ± 2 |  |